Computed reactant, transition state and product (gas phase, electronic energies; ±0.7 kcal/mol)

CCO[C@]1(N)CN(C)[C@H]1C → CC1C(=N)CN1C.CCO (loss of ethanol)

Reactant (Å):
C 0.85 0.67 3.39
C 0.17 -0.20 2.36
O 0.01 0.57 1.18
C -0.48 -0.16 0.07
N -1.81 -0.67 0.22
C 0.47 -1.21 -0.54
N 0.24 -0.59 -1.86
C 1.41 -0.44 -2.70
C -0.28 0.64 -1.23
C -1.45 1.29 -1.92
H 1.83 0.99 3.03
H 0.25 1.56 3.58
H 0.98 0.13 4.32
H 0.77 -1.09 2.15
H -0.80 -0.54 2.73
H -1.84 -1.45 0.87
H -2.44 0.05 0.55
H 1.49 -1.05 -0.17
H 0.20 -2.26 -0.48
H 1.77 -1.41 -3.02
H 2.23 0.09 -2.19
H 1.14 0.13 -3.59
H 0.53 1.36 -1.05
H -2.26 0.57 -2.03
H -1.80 2.15 -1.36
H -1.15 1.63 -2.91

Transition state (Å), 58.6 kcal/mol above it:
C 0.72 0.87 3.50
C 0.57 0.04 2.24
O -0.07 0.79 1.24
C -0.78 -0.23 -0.14
N -1.99 -0.18 0.44
C 0.07 -1.40 -0.57
N 0.13 -0.80 -1.92
C 1.42 -0.79 -2.55
C -0.35 0.51 -1.40
C -1.42 1.19 -2.22
H 1.31 1.76 3.30
H -0.25 1.18 3.87
H 1.22 0.29 4.28
H 1.55 -0.26 1.88
H -0.00 -0.87 2.46
H -2.19 -1.05 0.93
H -1.30 0.61 1.24
H 1.04 -1.42 -0.06
H -0.39 -2.39 -0.52
H 1.71 -1.81 -2.82
H 2.21 -0.36 -1.91
H 1.37 -0.21 -3.47
H 0.48 1.18 -1.18
H -2.26 0.52 -2.35
H -1.77 2.09 -1.71
H -1.02 1.47 -3.19

Product (Å), at 9.3 kcal/mol:
C 0.10 2.00 3.60
C 0.74 1.85 2.24
O -0.18 2.06 1.19
C -0.74 -0.98 -0.20
N -1.34 -0.56 0.83
C -0.48 -2.30 -0.90
N -0.13 -1.52 -2.11
C 1.08 -1.92 -2.80
C -0.04 -0.25 -1.33
C -0.69 0.96 -1.95
H -0.34 2.99 3.70
H -0.69 1.26 3.75
H 0.84 1.87 4.40
H 1.54 2.58 2.11
H 1.19 0.85 2.15
H -1.75 -1.32 1.36
H -0.77 1.29 1.16
H 0.38 -2.82 -0.45
H -1.31 -2.99 -1.02
H 0.91 -2.88 -3.29
H 1.94 -2.02 -2.12
H 1.32 -1.19 -3.57
H 1.00 -0.03 -1.03
H -1.74 0.75 -2.17
H -0.63 1.80 -1.27
H -0.19 1.22 -2.88

Changing bonds at start, saddle and product (Å; atoms numbered as listed): O3–C4 1.41, 1.85, 3.39; N5–H17 1.01, 1.31, 1.96; O3–H17 2.59, 1.24, 0.97